[R]CSC(C)=O (loss of acetaldehyde): computed barriers for 7 substituents R (electronic energies, gas phase; products apart; closed-shell steps only; lowest routes found; from a machine-learned potential, ±0.02 eV)

R = trifluoromethyl: CC(=O)SCC(F)(F)F → CC=O.FC(F)(F)C=S

R,barrier / eV,reaction energy / eV
chloro,3.10,1.40
4-pyridyl,4.98,1.44
cyano,5.16,1.66
methoxycarbonyl,5.22,1.70
silyl,5.23,1.72
difluoromethyl,5.29,1.75
trifluoromethyl,5.35,1.82